Isomers, calculated energies in kcal/mol (gas phase, electronic energies; best shapes found; from a machine-learned potential, ±0.4 kcal/mol)

isomer,energy
N=C=CC1=CCCS1,0.0
C=C(SC#N)C1CC1,7.7
N=C1C=C(C2CC2)S1,15.3
N=C=CC(=S)C1CC1,16.4

---

isomer,energy
CCC1OCCCC1=O,0.0
C=CCC(OC)C(C)=O,21.7
C=C1OCCCC1OC,22.3
C=CCC(OC)C(=C)O,31.7
C#CC(CCCO)OC,52.2